Lowest calculated barriers found (electronic energies, gas phase; reactants and products apart; closed-shell steps only)

CC#CC=C=N.NCSC1CO1
1. CC=C=CC(=N)[C@H]1O[C@H]1SCN; barrier 270 ± 4 kJ/mol, ΔE -150 ± 4 kJ/mol  (addition)
C[C@H]1CC(Cl)=C(Cl)[C@H](C)C1
1. C[C@@H]1C[C@@H]2C[C@@](Cl)(C2)[C@@H]1Cl; barrier 318 ± 9 kJ/mol, ΔE 34 ± 3 kJ/mol
2. C=CC[C@@H](C)[C@@H](Cl)C(=C)Cl; barrier 330 ± 3 kJ/mol, ΔE 109 ± 3 kJ/mol
3. C.CC1C=C(Cl)C(Cl)=CC1; barrier 352 ± 3 kJ/mol, ΔE 97 ± 3 kJ/mol  (loss of methane)
4. C[C@H]1C=C=C(Cl)[C@H](C)C1.Cl; barrier 386 ± 3 kJ/mol, ΔE 248 ± 3 kJ/mol  (loss of hydrogen chloride)
5. CC1=C=C(Cl)CC(C)C1.Cl; barrier 387 ± 3 kJ/mol, ΔE 237 ± 3 kJ/mol  (loss of hydrogen chloride)
6. C=C(Cl)[C@H](Cl)[C@H](C)/C=C/C; barrier 405 ± 3 kJ/mol, ΔE 99 ± 3 kJ/mol
COC(=C=NN)C(O)O
1. COC(=C=NN)C=O.O; barrier 191 ± 3 kJ/mol, ΔE 31 ± 3 kJ/mol  (loss of water)
2. C=O.NNC#CC(O)O; barrier 254 ± 3 kJ/mol, ΔE 110 ± 3 kJ/mol  (loss of formaldehyde)
3. COC=C=NN.O=CO; barrier 300 ± 3 kJ/mol, ΔE 9 ± 3 kJ/mol  (loss of formic acid)
C/C=N/[C@H](C)[C@@H](F)NO
1. C[C@H]1N[C@H](C)[C@@H](F)NO1; barrier 203 ± 3 kJ/mol, ΔE -27 ± 3 kJ/mol
2. C/C=N/C(C)C(=N)F.O; barrier 289 ± 3 kJ/mol, ΔE -124 ± 3 kJ/mol  (loss of water)
3. C=CN[C@H](C)[C@@H](F)NO; barrier 298 ± 3 kJ/mol, ΔE 28 ± 3 kJ/mol  ([1,3] hydrogen shift)